[1,4] hydrogen shift, calculated (gas phase, no zero-point energy; closed-shell steps only; machine-learned potential)

barrier, reaction energy in kJ/mol
O[C]C1=CC1C=S>>O=C=C1CC1C=S  166 ± 2  -264 ± 2
C=C=C(/C=C/C)NC>>C=C[C-](/C=C/C)[NH+]=C  277 ± 9  +30 ± 2
C=C1CC(OCCl)N1S>>CC1=[N+]([S-])C(OCCl)C1  129 ± 3  -21 ± 3
C[C@@H]1CNC(=O)[C@@]1(O)F>>C[C@@H]1C[NH2+]C(=O)[C@@]1([O-])F  225 ± 3  +215 ± 3
CC1=C(N)/C(=C/F)CN1>>CC1=[NH+]CC(CF)=C1[NH-]  239 ± 3  +88 ± 3
O=C=C/C=C\Cl>>O[C]C=C=CCl  383 ± 2  +296 ± 2
C=CB(CC)COCCO>>C/C=[B-](\C=[O+]\CCO)CC  229 ± 3  +95 ± 3
CC1=C(S)C(=O)C1>>CC1=C([S-])C(=[OH+])C1  127 ± 2  +114 ± 2
C=C=C=NCCF>>C=C[C]/N=C\CF  221 ± 2  +21 ± 2
C=CN(O)C(=S)CC>>C/C=[N+](\[O-])C(=S)CC  192 ± 3  +55 ± 2